Isomers, calculated energies in eV (gas phase, no zero-point energy; best shapes found; machine-learned potential)

isomer,energy
CCC(/N=C/N)C(=N)CF,0.00
CCC(N)(C=N)C(=N)CF,0.27 ± 0.03
CC[C@]1(C(=N)CF)N[C@@H]1N,0.78 ± 0.03
CC/C(NC=[NH2+])=C(\[NH-])CF,1.48 ± 0.03

isomer,energy
B/C(C)=C\C#CC=N,0.00
CNC#CC1=C(C)B1,0.09 ± 0.02
BC(C)=C=C=C=NC,0.46 ± 0.03
BC(C)=C=C=C1CN1,1.32 ± 0.02
BC(C)=C=C1C2CN12,1.82 ± 0.02

isomer,energy
CC/C(C)=C(/N)C(C)=O,0.00
CC/C(C)=C(\N)C(C)=O,0.01 ± 0.03
CCC1(C)OC(C)=C1N,1.01 ± 0.03
CCC(C)OC(C)=C=N,1.42 ± 0.03

isomer,energy
C=C=C1CNC(=O)N1,0.00
C=C=C1CN=C(O)N1,0.68 ± 0.02
C=C=C(N)CN=C=O,0.73 ± 0.02
C=C(N)C(=C)OC#N,1.08 ± 0.02
C=C1N2CC1(N)C2=O,2.54 ± 0.02

isomer,energy
CC1CC=C(N)NO1,0.00
C/C=C\C=C(\N)NO,0.53 ± 0.03
C=CC/C=C(/N)NO,0.77 ± 0.02
CC1CC=C([NH-])[NH2+]O1,1.83 ± 0.02

isomer,energy
CC1=CC(C)C(=O)OC1=O,0.00
Cc1cc(C)c(=O)oc1O,0.24 ± 0.02
C[C@@]12C[C@@H](C1)C(=O)OC2=O,0.31 ± 0.02
CC(=C=O)/C=C(/C)C(=O)O,1.02 ± 0.02
C=C1C(=O)O[C@@]2(O)[C@@H](C)[C@@H]12,1.44 ± 0.02
C=C1[C@H]2[C@H](C)C(=O)O[C@@]12O,2.07 ± 0.02

isomer,energy
C=C(C=N)C/N=C\OC,0.00
C=C1C=NN(COC)C1,0.38 ± 0.03
C=C(C)/C=N\N=C\OC,0.47 ± 0.03
COC/N=N/C=C1CC1,2.06 ± 0.03
C=C1[C]NN(COC)C1,2.16 ± 0.03

isomer,energy
C=NCC(=C)C(=N)CC,0.00
C=CC1=C(C)CN(C)N1,0.57 ± 0.03
C=C1CN(C)N/C1=C/C,0.71 ± 0.03
C=C[C@]12C[C@H]1CN(C)N2,1.17 ± 0.03

isomer,energy
C=C=CC#CNC,0.00
CN=C=C1C=C1C,0.63 ± 0.02
C=CC=C=[C-][NH+]=C,0.77 ± 0.09
C=C=CC1=CN1C,1.39 ± 0.02

isomer,energy
C/C(N)=C(/Cl)C(Cl)Cl,0.00
CC(N)(Cl)/C(Cl)=C\Cl,0.20 ± 0.02
C[C@]1(N)[C@H](Cl)C1(Cl)Cl,0.77 ± 0.02